C=C(C)CS(=O)(=O)Cl with 6 partners: lowest computed barriers found (gas phase, no zero-point energy; relative to separate molecules; products in contact; closed-shell steps only)

vinyl alcohol: CC(C)(CC=O)CS(=O)(=O)Cl, barrier 31.4 ± 0.8 kcal/mol, ΔE -30.0 ± 0.8 kcal/mol
methyl vinyl ether: C=C(C)C=S(=O)(Cl)OC(C)OC, barrier 39.2 ± 0.8 kcal/mol, ΔE 21.0 ± 0.8 kcal/mol
methanethiol: C=C(C)CS(=O)(=O)[SH+]C.[Cl-], barrier 41.2 ± 0.7 kcal/mol, ΔE 28.5 ± 0.7 kcal/mol
phosphine: CC(C)(P)CS(=O)(=O)Cl, barrier 44.4 ± 2.1 kcal/mol, ΔE -21.9 ± 0.6 kcal/mol
hydrazine: CC(CNN)CS(=O)(=O)Cl, barrier 45.1 ± 0.7 kcal/mol, ΔE -16.9 ± 0.7 kcal/mol
boron trifluoride: CC(CF)(CS(=O)(=O)Cl)B(F)F, barrier 47.0 ± 0.8 kcal/mol, ΔE 21.8 ± 0.8 kcal/mol